Calculated relative energies of isomers, eV (gas phase, no zero-point energy; best shapes found; ±0.03 eV)

isomer,energy
OC[C@]12C=C[Si@H](CSN1)C2,0.00
NSC[SiH]1C=CC(CO)=C1,0.45
NSC[Si]1=CC=C(CO)C1,1.26
NSC[Si@H]1C=C2CO[C@@H]2C1,1.30
NSC[Si]1=CC(CO)=CC1,1.36
NSCC1C=C(CO)C=[SiH]1,1.71

isomer,energy
NCC1C(=S)C=C1C=O,0.00
NC[C@H]1C(=S)[C@@H]2OC=C12,2.36
NC[C@]12S[C@H]1[C@@H]1OC=C12,2.38